Computed reactions, easiest found (electronic energies, gas phase; reactants and products apart; from a machine-learned potential, ±0.04 eV)

Reactant: C=N[Si](C)(N)S.OSc1cc(=S)oo1
Product: C=[N+]([S-])[Si](C)(N)S.O=C=CC(=O)SO
Barrier: 0.08 eV
Reaction energy: -2.17 eV

Reactant: C=N[Si](C)(N)S.OSc1cc(=S)oo1
Product: C=N[Si@@](C)(S)N[C@@]1(S)C=C(SO)OO1
Barrier: 1.64 eV
Reaction energy: -0.11 eV